Addition: 25 computed examples (electronic energies, gas phase; relative to separate molecules; closed-shell steps only; machine-learned potential)

reaction energy, barrier in kJ/mol
BCC(C)OC.O=C1SC2ON12>>CO[C@@H](C)CBO[C@@H]1S[C@H]2ON12  -192 ± 4  49 ± 4
C1CNSSC1.C=C(S)C(C)F>>C[C@@H](F)[C@H](S)CN1CCCSS1  -62 ± 4  187 ± 4
CSNC1CC1.OB1C=CCO1>>CSNC1(C2CCOB2O)CC1  -85 ± 4  384 ± 4
FCCC#CS.O=C/C=C/CO>>O=CC(CCO)C(=C=S)CCF  -142 ± 4  73 ± 4
ClCOC1=CC1.N=C1C=NCO1>>N=C1OC=NC1C1(OCCl)CC1  -233 ± 4  116 ± 4
N#CC1CC1.NC(N)(S)C=O>>N=C(SC(N)(N)C=O)C1CC1  -37 ± 3  179 ± 3
CB1SC1C=O.CSc1ccco1>>CSC1=CCC(O/C=C2/SB2C)O1  27 ± 4  204 ± 4
C=C(C)OP.SC/C=C1\CO1>>CC(C)(OP)C1(/C=C/S)CO1  -139 ± 3  170 ± 3
C/C(=C\O)NN.CN(C)c1nnc(F)o1>>CN(C)C1=NN[C@@](F)([C@](C)(C=O)NN)O1  -113 ± 4  81 ± 4
CC/C=N/C=N.CC1BSCO1>>CC[C@@H](C[C@H]1BSCO1)/N=C\N  -102 ± 4  183 ± 4
C=CSF.FC1=CCNC1>>FSCCC1(F)C=CNC1  -147 ± 3  133 ± 3
C=C(S)/C=C/C.CC(C)CBr>>C=C(S)C[C@@H](C)C[C@H](C)CBr  -74 ± 3  385 ± 3
CN(C)C(O)=S.NC#CO>>CN(C)C(=O)S/C(O)=C/N  -241 ± 3  69 ± 3
CPC(N)=O.NC(S)C=S>>C/P=C(/N)O[C@@H](S)[C@@H](N)S  20 ± 3  89 ± 3
C=C(N)CCN.O=c1socc1F>>N=C(CCN)CC1(F)COSC1=O  -93 ± 4  149 ± 4
N=C=C1COC1.O=CSC#CBr>>N=C(OCSC#CBr)C1=COC1  -103 ± 4  166 ± 4
C#CCF.N[C@@H]1[C@@H]2C[C@]12F>>FC/C=C\N[C@@H]1[C@@H]2C[C@]12F  -164 ± 3  298 ± 9
C=C(C)CS.O=C=C=C(N=O)N1OO1>>C/C(=C\S)CC(=O)/C=C(\N=O)N1OO1  -172 ± 9  120 ± 9
BrCCCCBr.OC=C=C1CN1>>O[C@@H](/C=C1\CN1)[C@@H](CBr)CCBr  -154 ± 4  387 ± 4
CC(C)(N)OS.CN(C)C(=O)Cl>>CN(C)C(O)(Cl)SOC(C)(C)N  10 ± 4  149 ± 4
O=C=C1C=NC1.n1no[nH]o[nH]1>>O=C(C1C=NC1)n1nno[nH]o1  -136 ± 4  118 ± 4
C/C(F)=C(\N)Cl.C=C(F)C(=O)S>>C=C(F)C(O)(S)N/C(Cl)=C(\C)F  -10 ± 4  177 ± 4
CCC(O)C#N.N=C1NC=C1F>>CC[C@@H](O)C(=N)[C@@]1(F)C=NC1=N  -60 ± 4  110 ± 4
CC(Cl)=C=CN.C[C@@H]1C[C@H]1C=O>>C/C(Cl)=C(\C=N)[C@@H](O)[C@@H]1C[C@H]1C  -130 ± 4  44 ± 4
C=CCC(O)=S.OC1=NC(O)C1>>OC(=S)CCCC1(O)CC(O)=N1  -125 ± 4  183 ± 4